Isomers by computed energy, eV (electronic energies, gas phase; best shapes found; from a machine-learned potential)

isomer,energy
COC1=C(C)C(N)(N)SN1C,0.00
CO/C(C(C)=C(N)N)=[N+](\C)[S-],0.08 ± 0.04
C/C=C(\OC)N(C)SC(=N)N,0.23 ± 0.03

isomer,energy
C/C(N)=C(/F)CF,0.00
CC(N)C=C(F)F,0.21 ± 0.02
CC(N)/C(F)=C/F,0.36 ± 0.02
C[C@@H]1N[C@@]1(F)CF,0.54 ± 0.02
C[C@@H]1N[C@]1(F)CF,0.57 ± 0.02

isomer,energy
CC1C=CCOC=C1,0.00
C=C1[C@@H](C)[C@@H]1/C=C/O,1.00 ± 0.01
C#CC(C)/C=C\CO,1.07 ± 0.01
C#C[C@@H](C)C[C@H]1CO1,1.41 ± 0.01

isomer,energy
CC1=CC(O)OC1,0.00
O=COCC1CC1,0.17 ± 0.01
O[C@@H]1OC[C@@H]2C[C@@H]21,0.42 ± 0.01
O=C[C@H]1C[C@H]1CO,0.56 ± 0.01

isomer,energy
C=C1C=CP(C)CC1=C=CC,0.00
CC#CC1C=CC=CP(C)C1,0.32 ± 0.03
CC#C[C@@]12C[C@@H]1C=CP(C)C2,0.46 ± 0.03
C=C(C#CC)C/C=C\C=P\C,1.08 ± 0.03

isomer,energy
CCC(C)(C=O)C(C)C,0.00
CC(C)C(C)(C)CC=O,0.05 ± 0.02
CC(C)C1(C)CCOC1,0.12 ± 0.02
C=CC(C)(CO)C(C)C,0.55 ± 0.02

isomer,energy
CC1(Cl)CCC(C)(C)SC1,0.00
CC(C)=CCC(C)(Cl)CS,0.84 ± 0.03
CCC(C)(C)S/C=C(/C)Cl,0.93 ± 0.03
C=C(C)CCC(C)(Cl)CS,0.93 ± 0.03
CC(C)CCC(C)(Cl)C=S,1.01 ± 0.03

isomer,energy
C=CCP(O)OCC,0.00
CCO/P=C(/C)CO,1.07 ± 0.02
CCOP1CC1CO,1.12 ± 0.02
CCOPC/C=C/O,1.23 ± 0.02
CCOP(C)C1CO1,1.58 ± 0.02

isomer,energy
C=C(CCOC=O)SC,0.00
CSC1=CC(O)OCC1,0.14 ± 0.03
CS/C(=C/C=O)CCO,0.35 ± 0.03
CS[C@@H]1CCO[C@H]2O[C@H]21,0.79 ± 0.03

isomer,energy
CC1=CC=CCS1,0.00
C=C/C=C\C(C)=S,0.80 ± 0.02
CC1=C[C@@H]2SC[C@H]12,1.26 ± 0.02
CC1=CCC1C=S,1.28 ± 0.02
C[C@@]12C=C[C@@H]1CS2,1.30 ± 0.02
C[C@]12[C@@H]3[C@H]1SC[C@@H]32,1.32 ± 0.02